Isomers, calculated energies in kcal/mol (gas phase, electronic energies; best shapes found; ±0.7 kcal/mol)

isomer,energy
C/C=C\C(N)F,0
CC(C=N)CF,2
C=CC(F)CN,7
C[C@]1(F)C[C@@H]1N,12
C[C@@H]1[C@@H](N)[C@@H]1F,15

isomer,energy
C[C@@H]1SB(N)CC[C@H]1CN,0
C/C=C(\CN)CCB(N)S,19
C=CC(CN)CCB(N)S,20

isomer,energy
CC(=O)OC(N)/C=C\CO,0
CC(O)(O)[C@H]1C=C[C@@H](N)O1,2
C[C@@]1(O)O[C@H](N)C=C[C@H]1O,3
CC(=O)[C@H](O)/C=C\[C@@H](N)O,15

isomer,energy
CS[C@@]1(C)S[C@H](O)[C@@H](C)[Si@@H]1O,0
C=C[C@@H](O)S[Si@H](O)[C@H](C)SC,4
C=C[C@@H](O)S[C@H](C)[Si@H](O)SC,5
CS[C@]1(C)[SiH2]OCC[C@@H](O)S1,21
C=C[C@@H](O)S[C@@](C)([SiH2]O)SC,30
CS[C@](C)([SiH2]O)S[C@@H]1O[C@@H]1C,36

isomer,energy
O=C=C1CC1C=S,0
O=C=C=CCC=S,1
OC#C/C=C\C=S,8
O[C]C1=CC1C=S,63

isomer,energy
CC1NC(C(=O)N(C)O)=CS1,0
CC1N/C(=C(\[O-])[N+](C)=O)CS1,15
C/C=[NH+]\C(=C/[S-])C(=O)N(C)O,16